Loss of ethane: 10 computed examples (gas phase, no zero-point energy; products apart, ions in contact; closed-shell steps only; machine-learned potential)

(barrier, reaction energy; kcal/mol)
CCC(C)(N)/N=C(\O)F → C/C(N)=N\C(=O)F.CC: 52.8 ± 0.6, -1.6 ± 0.6
CCC(C)(S)CNCN → CC.CC(=S)CNCN: 77.3 ± 0.6, 20.0 ± 0.6
C=C=C(CCN)C(N)(O)CC → C=C=C(CCN)C(N)=O.CC: 78.8 ± 0.8, -3.0 ± 0.8
CCC1(Br)OCC=C1Cl → CC.Clc1ccoc1Br: 81.3 ± 0.6, 17.4 ± 0.6
CCC[NH2+]COC → C=[NH+]COC.CC: 83.3 ± 0.5, 29.4 ± 0.5
CCC(O)OCNC → CC.CNCOC=O: 90.6 ± 0.6, -0.2 ± 0.6
CCN(CC)[SiH2]Cl → C/C=N\[SiH2]Cl.CC: 90.8 ± 2.1, 15.3 ± 0.5
CC[C@@H]1[C@@H](C)C[C@]1(C)CC → CC.CC[C@H]1C(C)=C[C@@H]1C: 93.3 ± 2.0, 24.8 ± 0.4
CCC1(O)CCNN(C)C1 → CC.CN1CC(=O)CCN1: 96.2 ± 0.7, 15.6 ± 0.7
C=N[C@@]1(C)[C@@H](C)C[C@]1(N)CC → C=N[C@]1(C)C(=N)C[C@@H]1C.CC: 106.7 ± 0.8, 18.2 ± 0.8